Loss of chloride, calculated (gas phase, electronic energies; relative to separate molecules; products in contact; closed-shell steps only)

(reaction energy, barrier; kcal/mol)
COCN.Cl>>C=[NH2+].CO.[Cl-]  +4.4 ± 0.3  7.2 ± 0.4
Cl.NCF>>C=[NH2+].F.[Cl-]  +1.1 ± 0.3  10.0 ± 0.3
CC(=O)NCN.Cl>>C=[NH2+].CC(N)=O.[Cl-]  -2.3 ± 0.5  15.6 ± 0.5
CCC1=C(OCl)C(=O)C1>>C=C(CC)C(=O)C#[O+].[Cl-]  +7.0 ± 0.6  29.1 ± 0.6
Cl.NCCCO>>C=CC[NH3+].O.[Cl-]  -2.8 ± 0.4  63.8 ± 0.4
Cl.NCCCO>>C=O.CC[NH3+].[Cl-]  +3.2 ± 0.4  87.2 ± 0.5